[4+2] cycloaddition, calculated barrier and reaction energy (gas phase, no zero-point energy; relative to separate molecules; closed-shell steps only; from a machine-learned potential, ±4 kJ/mol)

barrier, reaction energy in kJ/mol
CCC1OC1=O.FC#CC1=CC1>>CC[C@@H]1O[C@]12O[C@H]1CC1=C=C2F  145  -92
CC(=O)C1=NN1.N=C1N=NC1=S>>CC(=O)C12NN1SC1=NN2C1=N  110  21
C=Nc1conc1C.O=C1C2OP12>>CC1=NO[C@@H]2C1=NCO[C@@]21[C@@H]2OP21  114  -71
FC1=CCN=N1.O=C(F)OCF>>FCO[C@@]1(F)ON2C[C@H]1C(F)=N2  200  127
CC(=S)/N=C/N.NC=C=NCCl>>CC1=N[C@@H](N)/C(=N/CCl)[C@H](N)S1  61  -151
O=C(Br)C#CF.O=C(O)C1=CC1>>O=C(Br)C1=C(F)OC(O)=C2CC21  92  -236
C=C(F)C1=NC1.CC1C=C(Cl)N1>>C[C@@H]1N[C@]2(Cl)[C@H]1CC(F)=C1CN12  88  -143
C/C(S)=C\P.O=C1CC=C1Cl>>C[C@@]1(S)[C@@H](P)OC2=C(Cl)[C@@H]1C2  217  165
C1=CC12C[SiH2]2.O=C(Br)C#CO>>OC1=C=C(Br)O[C@@H]2[C@H]1[C@]21C[SiH2]1  71  -195
CC(=O)C1=NN1.N=C1N=NC1=S>>CC1(C2=NN2)OSC2=NN1C2=N  210  166
C=C1OC=N/C1=C\Cl.O/N=C1\NN(O)O1>>ON1N[C@@]2(O1)[C@@H](Cl)c1ncoc1CN2O  124  -150
C#CC1CC=N1.C=C1NC1=C>>C#C[C@@H]1C[C@H]2CC3=C(CN21)N3  141  -22